Isomers, calculated energies in kJ/mol (electronic energies, gas phase; best shapes found; ±2 kJ/mol)

| isomer | energy |
|---|---|
| CC[C@]1(Cl)C[C@@H]1C=O | 0 |
| CC[C@]1(Cl)C=C[C@H]1O | 41 |
| CC[C@]1(Cl)C[C@H]2O[C@H]21 | 93 |